Loss of formic acid, calculated reaction energy and barrier (gas phase, electronic energies; products apart; closed-shell steps only; ±2 kJ/mol)

reaction energy, barrier in kJ/mol
N=C(O)C(N)OC=O | N=CC(=N)O.O=CO | 46 | 113
OCNNC(O)O | NNCO.O=CO | 16 | 143
CC(C)OCCC#CC(O)O | C#CCCOC(C)C.O=CO | -3 | 276
CC(C)OCCC#CC(O)O | CC(C)[O+]1[C-]=CCC1.O=CO | 180 | 301
O=C(O)C(=O)CN1CC1 | O=C=CN1CC1.O=CO | 138 | 339